Calculated reaction path (gas phase, no zero-point energy; machine-learned potential, ±0.6 kcal/mol)

CC#[O+].N#CC(=O)O → CC(=O)C#[N+]C(=O)O

12
reactant, positions in Å
C 0.87 0.97 -0.03
N 0.24 0.01 -0.11
C 1.58 2.27 0.00
O 1.09 3.25 -0.48
O 2.75 2.13 0.61
H 3.19 2.99 0.62
C -1.97 -1.85 0.32
C -1.06 -2.10 -0.77
O -0.44 -2.41 -1.64
H -1.38 -1.87 1.24
H -2.73 -2.62 0.30
H -2.39 -0.85 0.18

12
transition state, 53.4 kcal/mol above the reactant
C 0.11 0.38 0.71
N 0.14 0.74 1.83
C 1.17 1.55 -0.16
O 0.61 2.40 -0.70
O 2.33 1.03 0.03
H 3.00 1.48 -0.51
C -1.66 -1.38 0.09
C -0.38 -0.79 -0.38
O 0.31 -0.98 -1.30
H -1.51 -1.80 1.09
H -1.97 -2.14 -0.62
H -2.40 -0.58 0.17

12
product, +14.7 kcal/mol relative to the reactant
C 0.05 -0.05 -0.22
N 0.75 0.81 0.05
C 1.52 2.06 0.29
O 1.04 3.09 -0.01
O 2.64 1.69 0.84
H 3.19 2.47 1.02
C -1.87 -1.74 0.07
C -0.78 -1.27 -0.80
O -0.39 -1.61 -1.86
H -1.47 -2.01 1.05
H -2.35 -2.60 -0.39
H -2.59 -0.93 0.21

Bond lengths, start to saddle to product (Å; atoms in order): C1–C3 1.48, 1.81, 2.63; C1–C8 3.70, 1.67, 1.58; N2–C3 2.64, 2.39, 1.49